Computed reactions, easiest found (electronic energies, gas phase; relative to the pair in contact; products in contact; closed-shell steps only)

reactant: C1CO1.C=[N+]([O-])[O-]
product: O=[N+]([O-])CCC[O-]
reaction energy: -94 ± 2 kJ/mol
barrier: 73 ± 2 kJ/mol

reactant: C1CO1.C=[N+]([O-])[O-]
product: C=[N+]([O-])OCC[O-]
reaction energy: 12 ± 2 kJ/mol
barrier: 84 ± 2 kJ/mol

reactant: C1CO1.C=[N+]([O-])[O-]
product: C=C.C=O.O=N[O-]
reaction energy: -96 ± 2 kJ/mol
barrier: 167 ± 3 kJ/mol

reactant: C1CO1.C=[N+]([O-])[O-]
product: C=C[O-].C[N+](=O)[O-]
reaction energy: -103 ± 2 kJ/mol
barrier: 231 ± 9 kJ/mol

reactant: C1CO1.C=[N+]([O-])[O-]
product: O=NCCOC[O-]
reaction energy: -99 ± 2 kJ/mol
barrier: 278 ± 2 kJ/mol

---

reactant: O.S=[C-]/N=C/Cl
product: O/C([S-])=N\CCl
reaction energy: -123 ± 2 kJ/mol
barrier: 58 ± 2 kJ/mol

reactant: O.S=[C-]/N=C/Cl
product: N#C[S-].OCCl
reaction energy: -190 ± 2 kJ/mol
barrier: 127 ± 2 kJ/mol

---

reactant: C=CCCC#C[O-].CO
product: C=C=C=O.C=CC.C[O-]
reaction energy: 199 ± 2 kJ/mol
barrier: 240 ± 2 kJ/mol

reactant: C=CCCC#C[O-].CO
product: C=CCCC=C=O.[CH2-]O
reaction energy: 223 ± 2 kJ/mol
barrier: 328 ± 2 kJ/mol